Lowest calculated barriers found (electronic energies, gas phase; from a machine-learned potential, ±3 kJ/mol)

reaction, reaction energy, barrier (kJ/mol)
C=CC(C)(CB(C)[SiH3])SN>>C=CC1(C)C[BH-](C)[SiH2][S+]1N  +6  92
C=CC(C)(CB(C)[SiH3])SN>>CB1C[C@](C)(SN)[C@@H](C)[SiH2]1  -90  262